Substituent effects on [R]CCBr with methoxide (hydrogen transfer between molecules), calculated (electronic energies, gas phase; relative to the pair in contact; products in contact; lowest routes found; machine-learned potential, ±0.6 kcal/mol)

R = methylsulfinyl: CS(=O)CCBr.C[O-] → CO.CS(=O)C[CH-]Br

R,barrier / kcal/mol,reaction energy / kcal/mol
2-oxopropyl,5.5,4.4
dimethylamino,6.5,5.1
4-cyanophenyl,9.5,9.2
methylsulfinyl,9.7,8.8
methoxy,6.3,5.3